Calculated reactions (gas phase, electronic energies; machine-learned potential)

reaction, barrier (kcal/mol)
CCCC1(Cl)CCO1 -> CC/C=C1/CCO1.Cl | 34 ± 1
CCCC1(Cl)CCO1 -> CCCC1=CCO1.Cl | 38 ± 1
CCCC1(Cl)CCO1 -> C=C.CCCC(=O)Cl | 61 ± 1
CCCC1(Cl)CCO1 -> C=C(Cl)CCC.C=O | 63 ± 2
CCCC1(Cl)CCO1 -> CCCC1=CC[OH+]1.[Cl-] | 93 ± 1
C#COC(=C=O)OCOO -> C#COC(=O)C(=O)O.C=O | 22 ± 1
C#COC(=C=O)OCOO -> O=C=COC#COCOO | 38 ± 1
C#COC(=C=O)OCOO -> C#COC1OCOOC1=O | 41 ± 1